Addition, calculated reaction energy and barrier (gas phase, electronic energies; relative to separate molecules; closed-shell steps only; from a machine-learned potential)

reaction energy, barrier in kcal/mol
- CSC1=C(C)N1.S=CC1=CS1 → CSC1=N[C@@]1(C)[C@@H]1S/C1=C/S: -83.9 ± 0.8, -2.7 ± 0.8
- C=C(NF)OC.O=C=NC(=O)F → CO/C(CC(O)(F)N=C=O)=N\F: -22.9 ± 0.8, 13.4 ± 0.9
- C=CN(N)OC.FC(Cl)N=S → CON(N)C(C)S/N=C(\F)Cl: -48.4 ± 0.8, 17.9 ± 0.8
- CNN=C=C=S.PC1=NCC1 → CN/N=C/C(=S)PC1=NCC1: -47.0 ± 0.8, 19.2 ± 2.1
- N#CC1=NNS1.N#CNOCO → N=C(N=C=NOCO)C1=NNS1: -9.0 ± 0.8, 24.9 ± 0.8
- C=COC(F)=S.CSC12C=C1C2 → CS[C@@]12C=C1[C@@H]2CCOC(F)=S: -23.4 ± 0.8, 25.3 ± 0.9
- C#CS.CN1NC=C1Cl → CN1N=CC1(Cl)/C=C/S: -49.4 ± 0.6, 26.9 ± 0.6
- C/N=N/C=O.FCC#CBr → C/N=N/C(O)C(Br)=C=CF: -23.7 ± 0.7, 27.5 ± 0.7
- C=C(S)C(C)F.Cn1occoo1 → C[C@@H](F)C(=S)C[C@H]1CON(C)OO1: -28.1 ± 0.9, 27.8 ± 0.9
- FC1=CC1S.N#CCO → N=C(CO)C1C(F)=C1S: -16.3 ± 0.6, 28.0 ± 0.7
- C/N=C/NCN.NCC1C=C1O → C=N[C@@H](NCN)[C@@H]1[C@@H](O)[C@H]1CN: -37.3 ± 0.8, 30.5 ± 0.8
- Cc1cc(=S)n(Br)s1.Nc1conn1 → CC1=C[C@@](S)([C@@H]2ON=NC2=N)N(Br)S1: 13.2 ± 1.0, 31.4 ± 1.0
- N=NC(O)=S.OCCCF → N=NC(O)(S)OCCCF: -5.4 ± 0.7, 32.1 ± 0.7
- CC(C)NCl.O=C(CO)CF → CC(C)N(Cl)C(O)(CO)CF: -8.6 ± 0.8, 33.0 ± 0.8
- Cc1cc(=S)n(Br)s1.Nc1conn1 → CC1=CC(S)(Nc2conn2)N(Br)S1: 3.9 ± 1.0, 37.1 ± 1.0
- N=CNCPS.S=C1CC=NN1 → S=C1CC(N/C=N\CPS)NN1: 1.8 ± 0.8, 38.8 ± 0.8
- C1=CSNOC1.C1=NCCCO1 → C1=N[C@@H]([C@H]2CCONS2)OCC1: -20.1 ± 0.8, 41.8 ± 0.9
- C=C1CN=C1C.CC1(S)CCS1 → CC1=NC[C@@]1(C)S[C@@]1(C)CCS1: -24.5 ± 0.8, 41.9 ± 0.9
- CON=C=C=O.NNC1C=C1 → CO/N=C/C(=O)C1(NN)C=C1: -52.9 ± 0.8, 42.0 ± 0.8
- CC(Cl)=C=O.COC(=S)ON → C=C(Cl)C(=O)C(S)(OC)ON: -6.4 ± 0.8, 43.3 ± 0.8
- CSCSN.S=C1C=NPC1 → CSCSNSC1C=NPC1: -6.0 ± 0.8, 45.4 ± 0.8
- C=CC(Cl)PO.OC/N=C(\F)Br → OPC(Cl)CCOC/N=C(\F)Br: -16.9 ± 0.8, 51.7 ± 0.8
- C=C/N=C(\C)Cl.OC1=NCNO1 → C/C(Cl)=N\CCOC1=NCNO1: -12.7 ± 0.8, 53.4 ± 0.8
- CC(Cl)=C=O.COC(=S)ON → CC(Cl)(C=O)COC(=S)ON: -30.7 ± 0.8, 57.5 ± 2.1
- C1C[C@H]2N[C@@H]12.C=C1CC1PC → CP[C@@H]1C[C@@H]1CN1[C@@H]2CC[C@@H]21: -25.0 ± 0.8, 85.7 ± 0.8